Substituent effects on [R]C=CCCl with hydrogen chloride (addition), calculated (gas phase, electronic energies; relative to separate molecules; lowest routes found; ±2 kJ/mol)

R = carbamoyl: Cl.NC(=O)/C=C/CCl → NC(=O)C(Cl)CCCl

barrier relative to R = H, reaction energy (kJ/mol)
R = cyano, 33, -59
R = trimethylsilyl, -26, -79
R = 4-cyanophenyl, -19, -70
R = trifluoromethoxy, -29, -83
R = acetoxy, -46, -85
R = methylthio, -77, -80
R = 4-methoxyphenyl, -52, -71
R = propargyl, -16, -85
R = methylsulfinyl, 3, -79
R = allyl, -28, -87
R = oxiranyl, -14, -78
R = H, 0, -85
R = carbamoyl, -7, -76
R = 4-fluorophenyl, -35, -72
R = bromo, 0, -79
(R = H: 179 kJ/mol)